Computed reactions, easiest found (gas phase, electronic energies; products apart; closed-shell steps only; machine-learned potential, ±0.02 eV)

product, barrier, reaction energy (eV)

CC(=N)N=C=CO
CC(=N)[NH+]=C=C[O-]	1.71	0.27
C.N#CN=C=CO	4.58	0.78


COC(=N)CC(Cl)Br
Br.COC(=N)/C=C/Cl	2.45	0.83
Br.COC(=N)/C=C\Cl	2.70	0.82
COC(=N)/C=C/Br.Cl	2.70	0.69
CO/C(N)=C\C(Cl)Br	2.89	0.55
CO.N#CCC(Cl)Br	2.93	0.69
COC(=N)C(Br)CCl	3.33	-0.04
CC(Cl)Br.COC#N	4.60	1.17


C=C(C)C(=N)ON
CC1=C(ON)NC1	2.48	1.25
C=C(C)C#N.NO	2.66	0.49
CC(C)=C=N.N=O	2.83	2.01